Computed reactions and their energies (gas phase, no zero-point energy; products apart; closed-shell steps only; from a machine-learned potential, ±0.6 kcal/mol)

Reactant: C=C(SO)/C(=C/C)OO
Product: C=C1SOC(C)C1=O.O
Reaction energy: -67 kcal/mol

Reactant: C=C(SO)/C(=C/C)OO
Product: C=C(SO)/C(CC)=[O+]/[O-]
Reaction energy: 17 kcal/mol

Reactant: CO/C(S)=C/CS
Product: C=CC(=S)OC.S
Reaction energy: 3 kcal/mol

Reactant: CO/C(S)=C/CS
Product: CO.S=C=CCS
Reaction energy: 19 kcal/mol

Reactant: CO/C(S)=C/CS
Product: COC(=S)CCS
Reaction energy: -16 kcal/mol

Reactant: CO/C(S)=C/CS
Product: CO[C@@H](S)[C@@H]1CS1
Reaction energy: -1 kcal/mol

Reactant: C/C=C(/N=C\OC)SN
Product: C/C=C1/N=CNS1.CO
Reaction energy: -1 kcal/mol

Reactant: C/C=C(/N=C\OC)SN
Product: CC1COCN=C1SN
Reaction energy: -22 kcal/mol

Reactant: CO[Si]1(C)CCN1C
Product: C/N=[Si](\C)OC.C=C
Reaction energy: 50 kcal/mol

Reactant: CO[Si]1(C)CCN1C
Product: C=NCC[SiH](C)OC
Reaction energy: 22 kcal/mol

Reactant: CO[Si]1(C)CCN1C
Product: C/N=[Si](/C)OC.C=C
Reaction energy: 49 kcal/mol

Reactant: CO[Si]1(C)CCN1C
Product: C=O.CN1CC[SiH]1C
Reaction energy: 56 kcal/mol

Reactant: CO[Si]1(C)CCN1C
Product: C/N=C/C[SiH](C)OC
Reaction energy: 17 kcal/mol

Reactant: CO[Si]1(C)CCN1C
Product: CN1CCO[Si]1(C)C
Reaction energy: -16 kcal/mol